Computed reactions, easiest found (gas phase, electronic energies; products apart)

{
 "reactant": "C#CCC(C=C)OC=C",
 "reactions_kj_mol": [
  {
   "product": "C#CC/C=C/CCC=O",
   "barrier": 127,
   "reaction_energy": -70,
   "error": 2,
   "type": "[3,3] sigmatropic shift"
  },
  {
   "product": "C=C=CC/C=C/OC=C",
   "barrier": 156,
   "reaction_energy": -3,
   "error": 2,
   "type": "[3,3] sigmatropic shift"
  },
  {
   "product": "C#C/C=C\\C=C.CC=O",
   "barrier": 188,
   "reaction_energy": -1,
   "error": 2,
   "type": "loss of acetaldehyde"
  },
  {
   "product": "C#CC/C=C\\C.C=C=O",
   "barrier": 221,
   "reaction_energy": 24,
   "error": 2,
   "type": "loss of ketene"
  },
  {
   "product": "C#CCC=C=C.CC=O",
   "barrier": 244,
   "reaction_energy": 77,
   "error": 2,
   "type": "loss of acetaldehyde"
  },
  {
   "product": "C=CO[C@@H]1C=C=C[C@@H]1C",
   "barrier": 321,
   "reaction_energy": 117,
   "error": 8
  }
 ]
}


{
 "reactant": "C=COC(C=C)OC(C)=O",
 "reactions_kj_mol": [
  {
   "product": "CC(=O)O/C=C/CCC=O",
   "barrier": 131,
   "reaction_energy": -57,
   "error": 2,
   "type": "[3,3] sigmatropic shift"
  },
  {
   "product": "CC(=O)O/C=C\\CCC=O",
   "barrier": 149,
   "reaction_energy": -62,
   "error": 2,
   "type": "[3,3] sigmatropic shift"
  },
  {
   "product": "C=CO/C=C/COC(C)=O",
   "barrier": 164,
   "reaction_energy": 6,
   "error": 2,
   "type": "[3,3] sigmatropic shift"
  },
  {
   "product": "C=CC=O.CC(=O)CC=O",
   "barrier": 203,
   "reaction_energy": 43,
   "error": 2
  },
  {
   "product": "C/C=C/OC(C)=O.C=C=O",
   "barrier": 210,
   "reaction_energy": 26,
   "error": 2,
   "type": "loss of ketene"
  },
  {
   "product": "C=C=COC=C.CC(=O)O",
   "barrier": 236,
   "reaction_energy": 133,
   "error": 2,
   "type": "loss of acetic acid"
  },
  {
   "product": "C=C=COC(C)=O.CC=O",
   "barrier": 259,
   "reaction_energy": 100,
   "error": 2,
   "type": "loss of acetaldehyde"
  },
  {
   "product": "C=C=O.C=COC(O)C=C",
   "barrier": 317,
   "reaction_energy": 158,
   "error": 2,
   "type": "loss of ketene"
  },
  {
   "product": "C#C.C=CC(O)OC(C)=O",
   "barrier": 346,
   "reaction_energy": 120,
   "error": 2,
   "type": "loss of acetylene"
  }
 ]
}


{
 "reactant": "C=CO[C@@H](C=C)[C@H]1CO1",
 "reactions_kj_mol": [
  {
   "product": "O=CCC/C=C/C1CO1",
   "barrier": 118,
   "reaction_energy": -82,
   "error": 2,
   "type": "[3,3] sigmatropic shift"
  },
  {
   "product": "C/C=C/C1CO1.C=C=O",
   "barrier": 196,
   "reaction_energy": 2,
   "error": 2,
   "type": "loss of ketene"
  },
  {
   "product": "C=COC(C=C)C(C)=O",
   "barrier": 256,
   "reaction_energy": -127,
   "error": 9
  },
  {
   "product": "C=CO/C(C=C)=C\\CO",
   "barrier": 260,
   "reaction_energy": -66,
   "error": 2
  },
  {
   "product": "C1=C(C2CO2)OCCC1",
   "barrier": 281,
   "reaction_energy": -109,
   "error": 2
  }
 ]
}